Calculated reactions, lowest barriers found (electronic energies, gas phase; products apart; machine-learned potential, ±2 kJ/mol)

**C=C(C#CCN=N)CC**

| product | reaction energy (kJ/mol) | barrier (kJ/mol) | kind |
|---|---|---|---|
| C=C=CC(=C)CC.N#N | -234 | 39 | loss of nitrogen |
| C=C.C=C=C=CCN=N | +156 | 269 | loss of ethylene |

**C#CC(C)=C=C(O)S**

| product | reaction energy (kJ/mol) | barrier (kJ/mol) | kind |
|---|---|---|---|
| C=C1C(C)=C1C(O)=S | -57 | 103 |  |
| C#C/C(C)=C\C(O)=S | -137 | 131 | [1,3] hydrogen shift |
| C=C1C(C)=C1C(=O)S | -57 | 138 |  |
| C#C/C(C)=C/C(=O)S | -143 | 161 | [1,3] hydrogen shift |
| C#CC(C)=C=C=S.O | +29 | 176 | loss of water |
| C#CC(C)=C=C=O.S | +40 | 211 | loss of hydrogen sulfide |